Lowest calculated barriers found (electronic energies, gas phase; reactants and products apart)

{"reactant": "C#[N+][O-].CC(=O)NC1CO1", "reactions_kcal_mol": [{"product": "CC(=O)/N=C/CO/C=N\\O", "reaction_energy": -30.1, "barrier": 18.1, "error": 0.7}, {"product": "CC(=O)/[NH+]=C/CO/C=N\\[O-]", "reaction_energy": 10.8, "barrier": 33.8, "error": 2.1}, {"product": "CC(=O)NC1CON=CO1", "reaction_energy": -55.0, "barrier": 52.9, "error": 0.8}]}

{"reactant": "C#CC(=S)SC#N", "reactions_kcal_mol": [{"product": "S=C=C=CN=C=S", "reaction_energy": -7.8, "barrier": 28.1, "error": 0.5, "type": "[3,3] sigmatropic shift"}, {"product": "C#C[C]SSC#N", "reaction_energy": 26.1, "barrier": 48.5, "error": 2.1, "type": "[1,2] shift of a group"}]}

{"reactant": "C1=CCC=C1.CC(=O)OC1CO1", "reactions_kcal_mol": [{"product": "C[C@]1(O[C@H]2CO2)O[C@H]2C=C[C@@H]1C2", "reaction_energy": 6.3, "barrier": 30.7, "error": 0.5, "type": "[4+2] cycloaddition"}, {"product": "C=C(O[C@H]1CO1)O[C@@H]1C=CCC1", "reaction_energy": 14.6, "barrier": 45.5, "error": 0.5, "type": "addition"}, {"product": "C=C(OC1CC=CC1)OC1CO1", "reaction_energy": 14.3, "barrier": 49.0, "error": 0.5, "type": "addition"}, {"product": "O=C(C[C@H]1C=CCC1)O[C@@H]1CO1", "reaction_energy": -18.4, "barrier": 51.2, "error": 0.5, "type": "addition"}, {"product": "CC(=O)O[C@]1([C@@H]2C=CCC2)CO1", "reaction_energy": -23.6, "barrier": 52.5, "error": 0.5, "type": "addition"}, {"product": "CC(=O)O[C@H]1O[C@@H]1[C@H]1C=CCC1", "reaction_energy": -23.0, "barrier": 52.8, "error": 0.5, "type": "addition"}, {"product": "O=C(C[C@H]1C=CCC1)O[C@H]1CO1", "reaction_energy": -18.5, "barrier": 52.9, "error": 0.5, "type": "addition"}, {"product": "CC(=O)O[C@]1([C@H]2C=CCC2)CO1", "reaction_energy": -23.8, "barrier": 53.2, "error": 0.5, "type": "addition"}, {"product": "CC(=O)O[C@H]1O[C@H]1[C@H]1C=CCC1", "reaction_energy": -22.7, "barrier": 53.4, "error": 0.5, "type": "addition"}, {"product": "CC(=O)O[C@H]1CO[C@H]2C=C[C@@H]1C2", "reaction_energy": -38.0, "barrier": 59.4, "error": 0.6}]}

{"reactant": "C1OC2=NC(CS2)O1", "reactions_kcal_mol": [{"product": "C=O.O=C1N=CCS1", "reaction_energy": -50.2, "barrier": 1.2, "error": 0.6, "type": "retro-[4+2] cycloaddition"}]}

{"reactant": "CC(=O)C1CO1.NN", "reactions_kcal_mol": [{"product": "C[C@](O)(NN)[C@H]1CO1", "reaction_energy": -12.9, "barrier": 28.7, "error": 0.6, "type": "addition"}, {"product": "CC(=O)C(CO)NN", "reaction_energy": -35.4, "barrier": 44.8, "error": 0.6}, {"product": "C1CO1.CC(=O)NN", "reaction_energy": -13.4, "barrier": 66.4, "error": 0.6}]}

{"reactant": "N/C(=C/C=O)CF", "reactions_kcal_mol": [{"product": "NC(/C=C\\O)=C\\F", "reaction_energy": 10.1, "barrier": 29.4, "error": 0.5, "type": "[1,5] hydrogen shift"}, {"product": "N=C(CF)CC=O", "reaction_energy": 6.3, "barrier": 59.8, "error": 0.5, "type": "[1,3] hydrogen shift"}, {"product": "NC(=C=CO)CF", "reaction_energy": 29.7, "barrier": 67.8, "error": 0.5, "type": "[1,3] hydrogen shift"}, {"product": "N=C(/C=C/O)CF", "reaction_energy": 10.4, "barrier": 76.7, "error": 0.6, "type": "[1,5] hydrogen shift"}, {"product": "C=C(N)C(F)C=O", "reaction_energy": 9.4, "barrier": 76.7, "error": 0.5, "type": "[1,3] shift of a group"}, {"product": "C=C(N)C=C=O.F", "reaction_energy": 16.2, "barrier": 87.9, "error": 2.1, "type": "loss of hydrogen fluoride"}]}